Substituent effects on [R]c1ccc[nH]1 with formic acid (addition), calculated (gas phase, electronic energies; relative to separate molecules; closed-shell steps only; lowest routes found; from a machine-learned potential, ±0.03 eV)

R = ethyl: CCc1ccc[nH]1.O=CO → CC[C@@H]1C=C[C@@H](C(=O)O)N1

barrier, eV
Fc1ccc[nH]1.O=CO → O=C(O)[C@@H]1C=C[C@@H](F)N1: 2.11
CCc1ccc[nH]1.O=CO → CC[C@@H]1C=C[C@@H](C(=O)O)N1: 2.12
Fc1ccc(-c2ccc[nH]2)cc1.O=CO → O=C(O)[C@@H]1C=C[C@@H](c2ccc(F)cc2)N1: 2.24
O=CO.OCCc1ccc[nH]1 → O=C(O)[C@@H]1C=C[C@@H](CCO)N1: 2.26
COC(=O)c1ccc[nH]1.O=CO → COC(=O)[C@@H]1C=C[C@@H](C(=O)O)N1: 2.44